[R]C1CO1 with dimethylborane: calculated barriers for 5 substituents R (gas phase, no zero-point energy; relative to separate molecules; lowest routes found; machine-learned potential, ±0.02 eV)

R = cyano: CBC.N#CC1CO1 → COC(C#N)B(C)C

barrier, reaction energy (eV)
H: 1.56, -1.55
ethyl: 1.57, -1.35
fluoromethyl: 1.64, -1.44
chloromethyl: 1.65, -1.43
cyano: 1.67, -1.65